Computed activation energies (gas phase, no zero-point energy; closed-shell steps only; from a machine-learned potential, ±0.03 eV)

reaction, barrier (eV)
CC#CC(C)(Cl)N(N)CC -> CC=C=C(C)Cl.CCN=N | 2.42
CC#CC(C)(Cl)N(N)CC -> CC1=C(Cl)[C@@H](C)[C@@H](C)N1N | 3.17
CC#CC(C)(Cl)N(N)CC -> C=C.CC#CC(C)(Cl)NN | 3.31
CC#CC(C)(Cl)N(N)CC -> CC#CC(C)(Cl)/N=C/C.N | 3.49